Calculated reaction energies (gas phase, no zero-point energy; products apart)

product, reaction energy (eV)

N[C@]1(O[C@@H](S)Cl)CON=CS1
N=C(CO/N=C\S)OC(S)Cl	0.03 ± 0.03
NC1(O)CON=CS1.S=CCl	0.38 ± 0.03
C=C(N)OC(S)Cl.O=NC=S	2.03 ± 0.09
N[C@]1(O[C@@H](S)Cl)CON[C]S1	1.13 ± 0.03